[1,2] shift of a group, calculated barrier and reaction energy (gas phase, electronic energies; closed-shell steps only; from a machine-learned potential)

(barrier, reaction energy; kcal/mol)
CP(CN)OCCCO>>C=P(C)(N)OCCCO  77.2 ± 0.7  -3.5 ± 0.6
BC1=NCOC1(C)C>>CC1(C)[BH2-]C#[N+]CO1  18.7 ± 0.6  12.2 ± 0.6
FC(Cl)(Br)C1CC1>>F[C-]([Cl+]Br)C1CC1  54.7 ± 0.5  48.5 ± 0.6
C[C@H]1CONS[C@@H]1C>>CC1C[NH+]([O-])SC1C  63.4 ± 2.1  14.0 ± 0.6
BrC1=CNO1>>BrC1[C]ON1  51.8 ± 0.3  35.5 ± 0.4
[O-]C1=C=CN=[N+]=C1F>>O=C=C1C=NN=C1F  3.8 ± 2.1  -61.0 ± 2.1